Calculated relative energies of isomers, kcal/mol (electronic energies, gas phase; best shapes found; ±0.6 kcal/mol)

isomer,energy
C[C@]12CC[C@H](CC1)S2,0.0
CC1=CCC(S)CC1,10.0
CC/C(C)=C\CC=S,31.7
C/C=C(/C)CCC=S,31.7
C=CC(C)C/C=C\S,34.5
C=CC(C)CCC=S,34.6